Isomers by computed energy, kJ/mol (gas phase, electronic energies; best shapes found; from a machine-learned potential, ±2 kJ/mol)

isomer,energy
CP(C)C(N)/C=C/Cl,0
CP(C)[C@H]1N[C@@H]1CCl,29
CP(C)[CH-]/[NH+]=C/CCl,100

isomer,energy
CC1CCC(F)=C1F,0
F[C@H]1CC[C@@H]2C[C@@]21F,20
C[C@]12CC[C@@]1(F)[C@H]2F,110
C[C@H]1C[C@@H]2[C@H](F)[C@]12F,116

isomer,energy
C/C=C\C(N)S(C)=O,0
CCC1NC1S(C)=O,39
CCC(=N)[CH-][S+](C)O,73
C/C=C\N[CH-][S+](C)O,139
[CH2-][S+](O)C1NC1CC,166
CCC1N[C-]1[S+](C)O,211

isomer,energy
CB1C=C1C(C)C,0
CBC#CC(C)C,28
CBC#CCCC,31
CB=C[C@H]1C[C@@H]1C,116
CC(C)/C=C1\BC1,138

isomer,energy
CC(P)(CN)C1=CSSCC1,0
CC(P)(CN)C1=CCSSC1,4
CC(P)(CN)/C(C=S)=C/CS,92

isomer,energy
C/N=C(\NO)C(C)(N)O,0
C=C(O)C(N)(NC)NO,51
CN[C@]1(NO)N[C@]1(C)O,83